Computed reactions and barriers (electronic energies, gas phase; products apart; machine-learned potential, ±1.7 kJ/mol)

reactant: CCC(=[CH2:1])[C:2]1(CC)C[C:3]1=O
product: CCC1=[C:2](CC)C[C:3](=O)[CH2:1]1
bonds: broken C2–C3; formed C1–C3
barrier: 147 kJ/mol
reaction energy: -178 kJ/mol

reactant: CCC(=[CH2:1])[C:2]1([CH2:3][CH3:4])CC1=O
product: CC/C([CH3:1])=[C:2]1\CC1=O.[CH2:3]=[CH2:4]
bonds: broken C2–C3, C4–H5; formed C1–H5
barrier: 263 kJ/mol
reaction energy: +138 kJ/mol